Computed activation energies (gas phase, electronic energies; relative to separate molecules; closed-shell steps only)

{"reactant": "C=CC(F)(F)OC", "reactions_ev": [{"product": "C=O.CC=C(F)F", "barrier": 2.59, "error": 0.02, "type": "loss of formaldehyde"}, {"product": "CO/C(F)=C\\CF", "barrier": 2.74, "error": 0.02, "type": "[1,3] shift of a group"}, {"product": "C=C=C(F)OC.F", "barrier": 3.03, "error": 0.02, "type": "loss of hydrogen fluoride"}, {"product": "CO[C@@]1(F)C[C@@H]1F", "barrier": 3.17, "error": 0.02}, {"product": "COC1(F)C=C1.F", "barrier": 3.35, "error": 0.02, "type": "loss of hydrogen fluoride"}, {"product": "C=CC(=O)F.CF", "barrier": 3.38, "error": 0.02, "type": "loss of fluoromethane"}, {"product": "CC1COC1(F)F", "barrier": 4.24, "error": 0.02}, {"product": "FC1(F)CCCO1", "barrier": 4.41, "error": 0.02}]}

---

{"reactant": "CN(C#CF)C1CCCO1", "reactions_ev": [{"product": "CN1[C][C@@H](F)[C@@H]2CCO[C@@H]21", "barrier": 1.9, "error": 0.03}, {"product": "C1=COCC1.CN=C=CF", "barrier": 1.97, "error": 0.03}, {"product": "CC(F)=C=NC1CCCO1", "barrier": 3.22, "error": 0.09, "type": "[1,3] shift of a group"}, {"product": "CN1[C][C@@]2(F)CCC[C@@H]1O2", "barrier": 3.28, "error": 0.03}, {"product": "C=CCC(O)N(C)C#CF", "barrier": 3.8, "error": 0.03}]}

---

{"reactant": "N=C(C#CS)CC1CO1", "reactions_ev": [{"product": "N=C(C=C=S)CC1CO1", "barrier": 2.03, "error": 0.03}, {"product": "N=C(C#CS)CCC=O", "barrier": 2.66, "error": 0.09}, {"product": "C=C(C#CS)NCC=O", "barrier": 2.69, "error": 0.03}, {"product": "CC(=O)CC(=N)C#CS", "barrier": 2.71, "error": 0.09}, {"product": "N=C1C[C@@H]2C[C@@]1([C]S)O2", "barrier": 2.96, "error": 0.03}, {"product": "C=C1CO1.N=C=C=CS", "barrier": 3.0, "error": 0.03}]}

---

{"reactant": "CCC(=S)/N=C1\\C[C@@H](C)[C@@H]1Cl", "reactions_ev": [{"product": "CC/C(S)=N/C1=C[C@@H](C)[C@@H]1Cl", "barrier": 1.27, "error": 0.03, "type": "[1,5] hydrogen shift"}, {"product": "C=CC/C(=C\\Cl)NC(=S)CC", "barrier": 2.16, "error": 0.03}, {"product": "C=C.C[C@@H]1C[C@H](N=C=S)[C@H]1Cl", "barrier": 2.19, "error": 0.03, "type": "loss of ethylene"}, {"product": "CCC1=N[C@]2(CS1)[C@@H](C)[C@@H]2Cl", "barrier": 2.32, "error": 0.03}, {"product": "CCC1=N/C(=C\\Cl)CC(C)S1", "barrier": 2.37, "error": 0.1, "type": "[1,5] shift of a group"}]}

---

{"reactant": "CC1CB(C#C/C=C\\S)S1", "reactions_ev": [{"product": "CC1CB(C=C=CC=S)S1", "barrier": 1.35, "error": 0.03, "type": "[1,5] hydrogen shift"}]}

---

{"reactant": "CO/N=C/[Si](C)(C)S", "reactions_ev": [{"product": "CO.C[Si](C)(S)C#N", "barrier": 2.19, "error": 0.02, "type": "loss of methanol"}]}

---

{"reactant": "CC[C@@H](F)CNC[C@H]1O[C@@H]1C", "reactions_ev": [{"product": "CC[C@@H](F)CNC[C@H](C)C=O", "barrier": 2.52, "error": 0.09}, {"product": "CCC(F)CNCCC(C)=O", "barrier": 2.82, "error": 0.09}, {"product": "C=CC.C=NC[C@H]1O[C@@H]1C.F", "barrier": 4.43, "error": 0.03}]}

---

{"reactant": "OBCOC#CCl", "reactions_ev": [{"product": "OBC1(Cl)[C]OC1", "barrier": 1.77, "error": 0.02}, {"product": "OB1COC=C1Cl", "barrier": 1.87, "error": 0.02}, {"product": "Cl/C=C1/OBCO1", "barrier": 1.96, "error": 0.02}]}

---

{"reactant": "C=NC(CN)CS", "reactions_ev": [{"product": "NCC1CSCN1", "barrier": 1.7, "error": 0.02}, {"product": "C/N=C/CN.C=S", "barrier": 1.98, "error": 0.02}, {"product": "C/N=C/CS.C=N", "barrier": 2.31, "error": 0.02}, {"product": "SCC1CNCN1", "barrier": 2.36, "error": 0.02}]}

---

{"reactant": "CNN=C=C(C)F", "reactions_ev": [{"product": "C=N.CC(F)C#N", "barrier": 1.27, "error": 0.02}, {"product": "C/N=N/C=C(/C)F", "barrier": 1.96, "error": 0.02, "type": "[1,3] hydrogen shift"}, {"product": "CC#C/N=N/C.F", "barrier": 2.01, "error": 0.02, "type": "loss of hydrogen fluoride"}, {"product": "CNC(C)(F)C#N", "barrier": 2.07, "error": 0.02, "type": "[1,3] shift of a group"}]}

---

{"reactant": "CC(N)(F)/N=C\\F", "reactions_ev": [{"product": "CC(=N)/N=C\\F.F", "barrier": 1.74, "error": 0.02, "type": "loss of hydrogen fluoride"}, {"product": "C/C(N)=N\\C(F)F", "barrier": 1.82, "error": 0.02, "type": "[1,3] shift of a group"}, {"product": "F.[C-]#[N+]C(C)(N)F", "barrier": 2.27, "error": 0.02, "type": "loss of hydrogen fluoride"}, {"product": "CC(=N)F.N=CF", "barrier": 2.62, "error": 0.02}]}

---

{"reactant": "CSC(=N)SC.OCCCC=S", "reactions_ev": [{"product": "CSC(N)(OCCCC=S)SC", "barrier": 1.59, "error": 0.04, "type": "addition"}]}